Isomers by computed energy, kcal/mol (gas phase, no zero-point energy; best shapes found; from a machine-learned potential)

| isomer | energy |
|---|---|
| CB(S)CCCBCF | 0.0 |
| CBSCCCBCF | 10.3 ± 0.6 |
| C[BH-]1[SH+]C1CCBCF | 28.0 ± 0.6 |

| isomer | energy |
|---|---|
| C=C(S)/N=N/BF | 0.0 |
| FC12CBNN1S2 | 16.7 ± 0.5 |
| C=C(F)/N=N/BS | 24.9 ± 0.5 |
| N=NC1(F)CBS1 | 29.4 ± 0.5 |
| FC1(S)CBN=N1 | 33.8 ± 0.5 |
| FC1([S-])CBN=[NH+]1 | 43.6 ± 0.7 |

| isomer | energy |
|---|---|
| C=C(/C=N/C(C)O)CSC | 0.0 |
| C=CN(O)CC(=C)CSC | 41.4 ± 0.7 |
| C=C(CSC)CN1OC1C | 45.4 ± 0.7 |

| isomer | energy |
|---|---|
| CC(=O)C(O)/C=C/[O-] | 0.0 |
| CC(O)(C=O)/C=C/[O-] | 3.6 ± 0.3 |
| CC(=O)C([O-])CC=O | 6.7 ± 0.3 |
| C/C(O)=C(\[O-])CC=O | 8.5 ± 0.3 |
| C=C([O-])[C@@H]1C[C@H](O)O1 | 11.0 ± 0.4 |